Calculated reaction energies (gas phase, no zero-point energy; products apart; ±0.5 kcal/mol)

**BP(C)C(S)C#C**

| product | reaction energy (kcal/mol) |
|---|---|
| BCPC(S)C#C | 3 |
| B=PC.C=C=CS | 34 |
| BP(C)C1SC1=C | -12 |
| BP1CC[C-]2[SH+]C21 | 25 |